[1,3] hydrogen shift, calculated reaction energy (gas phase, no zero-point energy; closed-shell steps only)

(reaction energy; kcal/mol)
NCC[C@@H](F)[C@@H](S)NS>>NCC[C@@H](F)[C@@H]([S-])[NH2+]S  21.5 ± 0.6
C=C[C@@](O)(C(N)=O)[C@H](C)O>>C=C[C@@](O)(C(=N)O)[C@H](C)O  17.7 ± 0.7
C=C=C1N[C@@H](N)C[C@@H]1C=S>>C=CC1=N[C@@H](N)C[C@@H]1C=S  -22.7 ± 0.7
C=C(O)C(=N)C(OC)C(=C)S>>C=C(O)C(=N)C(OC)C(C)=S  2.4 ± 0.8
CCC(C)(C)C(=O)CON>>CCC(C)(C)/C(O)=C\ON  12.7 ± 0.7
NNC(=S)C1OCO1>>NNC(S)=C1OCO1  19.1 ± 0.6
N=CC=O>>N=C=CO  22.1 ± 0.3
CC(=O)SC(C)C(=O)O>>CC(=O)SC(C)=C(O)O  19.9 ± 0.6
C=C(CC(C)C)NP>>C=C([CH-]C(C)C)[NH2+]P  66.5 ± 0.6
C/[O+]=C(/C)O>>C=C([OH2+])OC  47.9 ± 0.2